Isomers by computed energy, kcal/mol (gas phase, no zero-point energy; best shapes found; ±0.6 kcal/mol)

CC1=CCC(=N)C1 < CC(C)=CCC#N ≈ CC1=CC=C(N)C1 < CC1=CC[C@@H]2N[C@H]12
0, 1, 1, 21

C=C1OC(=O)[C@H](CC=O)[C@H]1C < C=C1OC(=O)[C@@H]2CCOC[C@@H]12 < CC(=O)C1COCCC1=C=O < C=C=C1COCCC1C(=O)O
0, 6, 22, 24

N=C1CCOC1CO < NC1=C(CO)OCC1 ≈ NC1(C(=O)CO)CC1 < N[C@@H]1CCO[C@]12CO2 < CCOC(=C=N)CO
0, 5, 5, 16, 32

CNC(C)/C(Cl)=N/N < C[C@@H]1NC[C@]1(Cl)NN < C/C=N/C[C-](Cl)[NH2+]N
0, 12, 54

C=C=C(C)C(=C)P=O < C=C=C(C)C(=O)P=C < C=C=C(C)C12CP1O2 < C=C1CP2OC2=C1C
0, 13, 29, 32

C=C(F)c1ocnc1C < C=C(F)C1=C(C)NC1=O < C=C(F)C1(C=O)N=C1C < C=C(F)[C@@]12O[C@@H]1N=C2C
0, 20, 39, 67